[2,3] sigmatropic shift, calculated (electronic energies, gas phase; from a machine-learned potential)

(reaction energy; kcal/mol)
O=[N+]([O-])Nc1ccc(-c2ccccc2)o1>>N=C1OC(c2ccccc2)=CC1ON=O  -7.7 ± 1.1
O=[N+]([O-])Nc1ccc([N+](=O)[O-])o1>>N=C1OC([N+](=O)[O-])=CC1ON=O  -6.8 ± 0.8
CC12N=NC1=CN2>>CC1=NN2[C]C2N1  -1.8 ± 0.5
CSc1ccc(N[N+](=O)[O-])o1>>CSC1=CC(ON=O)C(=N)O1  -8.4 ± 0.8
C=C=C(C)OP>>CC#CC[PH2]=O  -21.0 ± 0.4